Isomers, calculated energies in kJ/mol (gas phase, no zero-point energy; best shapes found; machine-learned potential, ±2 kJ/mol)

NC1CCOCN1N < C[C@@H]1OCN(N)[C@H]1N < C=CC(N)N(N)CO
0, 19, 73

---

CC(S)C(N)=S < CC(S)C(=N)S < C[C@@H]1S[C@]1(N)S
0, 47, 64